Computed reactions, easiest found (electronic energies, gas phase; ±0.6 kcal/mol)

NC1(N)OC=C(S)S1

| product | reaction energy (kcal/mol) | barrier (kcal/mol) | kind |
|---|---|---|---|
| NC(=[NH2+])S/C(S)=C\[O-] | 9.7 | 12.7 | ring opening |
| N=C(N)S/C(S)=C\O | -1.4 | 13.2 |  |


CC/N=C1\CO1

| product | reaction energy (kcal/mol) | barrier (kcal/mol) | kind |
|---|---|---|---|
| C/C=N/C(C)=O | -40.2 | 37.6 |  |